Lowest calculated barriers found (gas phase, no zero-point energy; products apart, ions in contact; closed-shell steps only; from a machine-learned potential)

Reactant: CC1CONSN1C=O
Product: CC(CON=S)/N=C/O
Barrier: 182 ± 3 kJ/mol
Reaction energy: 52 ± 3 kJ/mol

Reactant: CC1CONSN1C=O
Product: CC(CON=S)/N=C\O
Barrier: 185 ± 3 kJ/mol
Reaction energy: 64 ± 3 kJ/mol

Reactant: CC1CONSN1C=O
Product: C=CCONS/N=C\O
Barrier: 282 ± 3 kJ/mol
Reaction energy: 85 ± 3 kJ/mol

Reactant: CC1CONSN1C=O
Product: C=CCONSNC=O
Barrier: 356 ± 3 kJ/mol
Reaction energy: 53 ± 3 kJ/mol


Reactant: C[C@H](C(=O)C=O)[C@H](N)CO
Product: C[C@H]1[C@H](N)CO[C@]1(O)C=O
Barrier: 147 ± 3 kJ/mol
Reaction energy: -33 ± 3 kJ/mol

Reactant: C[C@H](C(=O)C=O)[C@H](N)CO
Product: C/C=C(/O)C=O.N=CCO
Barrier: 167 ± 3 kJ/mol
Reaction energy: 87 ± 3 kJ/mol

Reactant: C[C@H](C(=O)C=O)[C@H](N)CO
Product: C/C(=C(/O)C=O)C(N)CO
Barrier: 304 ± 3 kJ/mol
Reaction energy: 10 ± 3 kJ/mol

Reactant: C[C@H](C(=O)C=O)[C@H](N)CO
Product: C/C=C(\[O-])C=O.[NH2+]=CCO
Barrier: 306 ± 10 kJ/mol
Reaction energy: 299 ± 11 kJ/mol

Reactant: C[C@H](C(=O)C=O)[C@H](N)CO
Product: C=C(N)C(C)C(=O)C=O.O
Barrier: 313 ± 3 kJ/mol
Reaction energy: 28 ± 3 kJ/mol

Reactant: C[C@H](C(=O)C=O)[C@H](N)CO
Product: C=O.CC(CN)C(=O)C=O
Barrier: 421 ± 3 kJ/mol
Reaction energy: 87 ± 3 kJ/mol

Reactant: C[C@H](C(=O)C=O)[C@H](N)CO
Product: CC(C=N)C(=O)C=O.CO
Barrier: 442 ± 3 kJ/mol
Reaction energy: 95 ± 3 kJ/mol


Reactant: CCOC[SiH2]CBr
Product: CCOC[SiH](C)Br
Barrier: 234 ± 2 kJ/mol
Reaction energy: -167 ± 2 kJ/mol

Reactant: CCOC[SiH2]CBr
Product: CCOCC[SiH2]Br
Barrier: 251 ± 2 kJ/mol
Reaction energy: -139 ± 2 kJ/mol

Reactant: CCOC[SiH2]CBr
Product: C=C.CO[SiH2]CBr
Barrier: 257 ± 2 kJ/mol
Reaction energy: -26 ± 2 kJ/mol

Reactant: CCOC[SiH2]CBr
Product: CCO[SiH](C)CBr
Barrier: 275 ± 2 kJ/mol
Reaction energy: -198 ± 2 kJ/mol

Reactant: CCOC[SiH2]CBr
Product: C=C.OC[SiH2]CBr
Barrier: 299 ± 2 kJ/mol
Reaction energy: 84 ± 2 kJ/mol

Reactant: CCOC[SiH2]CBr
Product: BrC[SiH]1CCOC1.[H][H]
Barrier: 347 ± 2 kJ/mol
Reaction energy: 59 ± 2 kJ/mol